Calculated reactions and barriers (gas phase, electronic energies; products apart; closed-shell steps only)

CONC[C@H](Br)C[C@H:1]1P[O:2]1 → CONCC(Br)C/[CH:1]=[PH+]/[O-:2] (ring opening): broken C1-O2; ΔE -7.3 ± 0.7 kcal/mol, Ea = 44.3 ± 2.1 kcal/mol

CONC[C@H:1]([Br:2])[CH2:3][C@@H]1OP1 → CONC/[CH:1]=[CH:3]/C1OP1.[BrH:2] (loss of hydrogen bromide): broken C1-Br2, C3-H4; formed Br2-H4; ΔE 21.2 ± 0.8 kcal/mol, Ea = 58.1 ± 0.7 kcal/mol

CONC[C@H](Br)[CH2:1][C@H:2]1P[O:3]1 → CONCC(Br)/[CH:1]=[CH:2]\P[OH:3] (rearrangement): broken C1-H4, C2-O3; formed O3-H4; ΔE -11.6 ± 0.7 kcal/mol, Ea = 59.9 ± 0.7 kcal/mol

CON[CH2:1][C@@H:2](C[C@@H]1OP1)[Br:3] → CON/[CH:1]=[CH:2]/CC1OP1.[BrH:3] (loss of hydrogen bromide): broken C1-H4, C2-Br3; formed Br3-H4; ΔE 19.5 ± 0.8 kcal/mol, Ea = 61.8 ± 0.7 kcal/mol

C[O:1][NH:2][CH2:3][C@H](Br)C[C@@H]1OP1 → Br[C@H](C[C@@H]1OP1)[CH:3]=[NH:2].C[OH:1] (loss of methanol): broken O1-N2, C3-H4; formed O1-H4; ΔE -18.8 ± 0.7 kcal/mol, Ea = 62.5 ± 0.7 kcal/mol


S=C=C1OCC[S:1][S:2]1 → [S+]#CC(OCC[S-:1])=[S:2] (ring opening): broken S1-S2; ΔE 34.0 ± 2.1 kcal/mol, Ea = 37.7 ± 2.1 kcal/mol

S=[C:1]=C1OC[CH2:2][S:3][S:4]1 → S=[CH:1]C(OC[CH:2]=[S:3])=[S:4] (rearrangement): broken C2-H5, S3-S4; formed C1-H5; ΔE -0.4 ± 0.6 kcal/mol, Ea = 49.9 ± 0.6 kcal/mol

S=[C:1]=C1SS[CH2:4][CH2:3][O:2]1 → S=[CH:1]C(SS[CH:4]=[CH2:3])=[O:2] (rearrangement): broken O2-C3, C4-H5; formed C1-H5; ΔE -15.1 ± 0.6 kcal/mol, Ea = 51.4 ± 0.6 kcal/mol

S=[C:1]=[C:2]1O[CH2:3]CSS1 → S=[CH:1][C@@:2]12O[C@@H:3]1CSS2 (rearrangement): broken C3-H4; formed C1-H4, C2-C3; ΔE -7.0 ± 0.6 kcal/mol, Ea = 57.3 ± 0.6 kcal/mol

C(=[S:1])=[C:2]1SSC[CH2:4][O:3]1 → C([SH:1])#[C:2]SSC[CH:4]=[O:3] (rearrangement): broken C2-O3, C4-H5; formed S1-H5; ΔE 4.2 ± 0.6 kcal/mol, Ea = 63.1 ± 0.6 kcal/mol


O=[C:1]=C1C[CH2:2][S:3]1 → O=[C:1]1C(=[S:3])C[CH2:2]1 ([1,3] shift of a group): broken C2-S3; formed C1-C2; ΔE -7.7 ± 0.4 kcal/mol, Ea = 39.4 ± 2.0 kcal/mol

O=[C:1]=[C:2]1C[CH2:3][S:4]1 → O=[C:1]1[C:2]2(C[CH2:3]2)[S:4]1 (rearrangement): broken C3-S4; formed C1-S4, C2-C3; ΔE 4.1 ± 0.4 kcal/mol, Ea = 53.5 ± 0.5 kcal/mol